Substituent effects on [R]C(O)CB(O)O, computed (gas phase, no zero-point energy; products apart; closed-shell steps only; lowest routes found; ±0.6 kcal/mol)

R = allyl: C=CCC(O)CB(O)O → C=CCC=O.CB(O)O

| R | barrier relative to R = H (kcal/mol) | reaction energy (kcal/mol) |
|---|---|---|
| 4-methylphenyl | -5.2 | 12.0 |
| 4-fluorophenyl | -3.9 | 12.1 |
| H | 0.0 | 19.2 |
| hydroxymethyl | 0.8 | 19.4 |
| allyl | 3.3 | 19.5 |
| cyanomethyl | 4.1 | 22.4 |
(R = H: 91.0 kcal/mol)